[1,3] hydrogen shift, calculated barrier and reaction energy (gas phase, electronic energies; closed-shell steps only)

barrier, reaction energy in kcal/mol
CC(=O)CC(=O)C(=O)C(N)=O>>CC(=O)/C=C(/O)C(=O)C(N)=O  65.0 ± 0.8  3.7 ± 0.8
CCC(=O)C(=O)[Si](C)(C)C>>C/C=C(\O)C(=O)[Si](C)(C)C  74.6 ± 0.7  1.1 ± 0.7
COC(F)(F)/C(C)=N\N>>C=C(NN)C(F)(F)OC  69.5 ± 0.6  8.4 ± 0.6
C=C1C=NCC(=O)C1N>>C=C1C=NCC(O)=C1N  72.7 ± 0.6  -2.9 ± 0.6
CCCC=C=O>>CC/C=C/C=O  69.6 ± 0.2  -3.9 ± 0.2
COC(=O)CC(=C=O)C(C)(C)C>>CO/C(O)=C/C(=C=O)C(C)(C)C  73.5 ± 0.5  22.8 ± 0.5
CC(=O)NC(=O)C(=O)C(F)(F)F>>C/C(O)=N\C(=O)C(=O)C(F)(F)F  44.7 ± 0.8  14.6 ± 0.8
CCCCC(=O)C=O>>CCC/C=C(\O)C=O  75.1 ± 0.3  -1.0 ± 0.3
CC(=O)CCC=C=O>>C/C(O)=C/CC=C=O  72.5 ± 0.3  10.3 ± 0.3
C=CCC(=O)C(=O)c1ccco1>>C/C=C\C(=O)C(=O)c1ccco1  79.5 ± 0.5  -2.5 ± 0.5
CS(=O)CC([SiH3])=C=O>>[CH2-][S+](O)CC([SiH3])=C=O  51.8 ± 0.6  29.1 ± 0.6
CC(F)C(=O)SC(=S)Cl>>C/C(F)=C(\O)SC(=S)Cl  74.1 ± 0.6  7.7 ± 0.6
O=C=CCc1cccs1>>O=C/C=C/c1cccs1  62.9 ± 0.6  -7.7 ± 0.6
C=C1CCC(=O)SP1>>CC1=PSC(=O)CC1  70.6 ± 2.1  -5.7 ± 0.6
CCN1COCC(C)=C1O>>CCN1COCC(C)C1=O  49.2 ± 0.7  -20.8 ± 0.7
NC(=O)C(=O)OC(F)(F)F>>N=C(O)C(=O)OC(F)(F)F  50.9 ± 0.7  12.6 ± 0.7
O=C=C(COC(F)(F)F)c1cccs1>>O=C/C(=C\OC(F)(F)F)c1cccs1  68.4 ± 1.0  -1.4 ± 1.0
CC(=O)C(=C=O)Cc1ccco1>>C=C(O)C(=C=O)Cc1ccco1  67.5 ± 0.5  16.5 ± 0.5
C#CCC(=O)C(=O)CC(C)=O>>C#CCC(=O)/C(O)=C/C(C)=O  65.8 ± 0.4  -4.1 ± 0.4
CC(=O)OC(=O)C(=O)CO>>C=C(O)OC(=O)C(=O)CO  77.3 ± 0.4  18.7 ± 0.4
O=CC(=O)C(=O)CCl>>O=CC(=O)/C(O)=C/Cl  76.2 ± 0.6  -3.0 ± 0.6
O=C(F)C(=O)C1CO1>>O=C(F)/C(O)=C1/CO1  76.3 ± 0.6  9.9 ± 0.6
CC(=O)C(=O)C(=O)C1CCC1>>CC(=O)C(=O)C(O)=C1CCC1  74.0 ± 0.4  1.4 ± 0.4
CCNCCC(C)=N>>C=C(N)CCNCC  69.8 ± 0.6  3.6 ± 0.6
N#CCC(=O)C(=O)c1cccs1>>N#C/C=C(\O)C(=O)c1cccs1  67.9 ± 0.8  0.6 ± 0.8